Isomers, calculated energies in kJ/mol (electronic energies, gas phase; best shapes found)

| isomer | energy |
|---|---|
| BN(C)C=N | 0 |
| BN(C)[C]N | 139 ± 2 |
| [BH3-]N(C)C#[NH+] | 174 ± 2 |

| isomer | energy |
|---|---|
| CN[C@H]1ON=CC(=O)[C@]1(C)O | 0 |
| C=N[C@H]1ONCC(=O)[C@]1(C)O | 36 ± 3 |
| C=C(O)C(=O)CNO/C=N/C | 58 ± 3 |
| C/N=C/C(C)(O)C(=O)CN=O | 89 ± 3 |
| C=NC(ONC[C]O)C(C)=O | 294 ± 3 |